Easiest reactions found, calculated (gas phase, no zero-point energy; products apart, ions in contact; closed-shell steps only)

O=C1C=CCC12NS2
* O=C1C=CC/C1=[NH+]\[S-], barrier 1.31 ± 0.09 eV, reaction energy -0.33 ± 0.02 eV
* N=C1CC=CC(=O)S1, barrier 1.97 ± 0.09 eV, reaction energy -1.01 ± 0.02 eV
* N=C1SCC=CC1=O, barrier 2.61 ± 0.09 eV, reaction energy -0.64 ± 0.02 eV
* [O-]C1=CC=CC12[NH2+]S2, barrier 2.93 ± 0.03 eV, reaction energy 1.82 ± 0.02 eV


CC(O)CON(C)C
* C=NC.CC(O)CO, barrier 2.58 ± 0.02 eV, reaction energy -0.73 ± 0.02 eV
* C=CCON(C)C.O, barrier 3.09 ± 0.02 eV, reaction energy 0.73 ± 0.02 eV
* C/C=C/ON(C)C.O, barrier 3.24 ± 0.02 eV, reaction energy 0.53 ± 0.02 eV
* CC(CO)ON(C)C, barrier 3.57 ± 0.09 eV, reaction energy -0.06 ± 0.02 eV
* C.CN(C)OCC=O, barrier 4.09 ± 0.09 eV, reaction energy 0.71 ± 0.02 eV


CC[C@](Cl)(Br)[C@](C)(N)NC
* C/N=C(\C)N.CCC(Cl)Br, barrier 1.95 ± 0.03 eV, reaction energy 0.33 ± 0.03 eV
* CCC(Cl)Br.CNC(C)=N, barrier 2.06 ± 0.03 eV, reaction energy 0.23 ± 0.03 eV
* C/N=C(/C)N.CCC(Cl)Br, barrier 2.14 ± 0.03 eV, reaction energy 0.27 ± 0.03 eV
* C=C(N)NC.CCC(Cl)Br, barrier 2.29 ± 0.03 eV, reaction energy 0.66 ± 0.03 eV
* CCC(Cl)(Br)/C(C)=N\C.N, barrier 2.62 ± 0.03 eV, reaction energy 0.67 ± 0.03 eV


C/C=C1\N[C@H]1[C@H](C)[C@H](C)N
* C/C=[C-]/[NH+]=C/[C@H](C)[C@H](C)N, barrier 2.34 ± 0.03 eV, reaction energy 1.13 ± 0.03 eV
* CC=C=NC[C@H](C)[C@H](C)N, barrier 2.57 ± 0.03 eV, reaction energy -0.49 ± 0.03 eV
* C.C/C=C1\NC1/C(C)=C/N, barrier 4.66 ± 0.03 eV, reaction energy 0.63 ± 0.03 eV


C=COC(Cl)CCl
* C=CO/C=C/Cl.Cl, barrier 2.18 ± 0.02 eV, reaction energy 0.95 ± 0.02 eV
* CC=O.Cl/C=C/Cl, barrier 2.35 ± 0.02 eV, reaction energy 0.49 ± 0.02 eV
* CC=O.Cl/C=C\Cl, barrier 2.46 ± 0.02 eV, reaction energy 0.46 ± 0.02 eV
* C=COC(=C)Cl.Cl, barrier 3.12 ± 0.02 eV, reaction energy 0.88 ± 0.02 eV
* Cl.ClC1CC=CO1, barrier 3.24 ± 0.02 eV, reaction energy -0.05 ± 0.02 eV
* C=CO.Cl/C=C\Cl, barrier 3.37 ± 0.02 eV, reaction energy 0.86 ± 0.02 eV
* ClC[C@H]1C[C@H](Cl)O1, barrier 3.76 ± 0.09 eV, reaction energy -0.03 ± 0.02 eV
* C=C.O=C(Cl)CCl, barrier 4.15 ± 0.02 eV, reaction energy 0.18 ± 0.02 eV


CC(=O)C([SiH3])C=[N+](C)C
* CC(=O)[N+](C)(C)/C=C/[SiH3], barrier 2.04 ± 0.03 eV, reaction energy 0.84 ± 0.03 eV
* C.C[N+]#CC([SiH3])C(C)=O, barrier 4.61 ± 0.03 eV, reaction energy 1.18 ± 0.03 eV
* C[N+](C)=CCC(=O)C[SiH3], barrier 5.42 ± 0.03 eV, reaction energy 0.07 ± 0.03 eV


CCC(C)(C)O/C=C\N
* C=C(C)CC.NCC=O, barrier 2.03 ± 0.03 eV, reaction energy 0.54 ± 0.03 eV
* C=C(C)CC.N/C=C\O, barrier 2.57 ± 0.03 eV, reaction energy 0.73 ± 0.03 eV
* C=CN.CCCC(C)=O, barrier 4.06 ± 0.09 eV, reaction energy 0.15 ± 0.03 eV


[BH3-]O[N+](=O)c1ccc(C=O)cc1
* BO/[N+]([O-])=C1/C=CC(C=O)=CC1, barrier 1.25 ± 0.04 eV, reaction energy -0.62 ± 0.04 eV


CC#COC(C)(C)N
* CC(C)=N.CC=C=O, barrier 0.74 ± 0.02 eV, reaction energy -0.44 ± 0.03 eV
* C=C(C)N.CC=C=O, barrier 1.16 ± 0.02 eV, reaction energy -0.28 ± 0.02 eV
* CC#CN.CC(C)=O, barrier 2.38 ± 0.02 eV, reaction energy 0.20 ± 0.02 eV


C=C=C([SiH3])C(C)C=C
* C/C=C/CCC#C[SiH3], barrier 1.44 ± 0.02 eV, reaction energy -0.32 ± 0.02 eV
* C/C=C\CCC#C[SiH3], barrier 1.46 ± 0.02 eV, reaction energy -0.28 ± 0.02 eV
* C=C1C[C@H]2[C@@H](C)[C@@]12[SiH3], barrier 1.69 ± 0.03 eV, reaction energy -0.02 ± 0.02 eV
* C=CC=C.CC#C[SiH3], barrier 2.24 ± 0.02 eV, reaction energy 0.61 ± 0.02 eV
* C=C=C1[SiH2]CCC1C, barrier 2.41 ± 0.02 eV, reaction energy -1.05 ± 0.02 eV
* C/C=C/C.C=C=C=[SiH2], barrier 2.78 ± 0.02 eV, reaction energy 1.78 ± 0.02 eV
* C#C.C=C/C([SiH3])=C/C, barrier 2.88 ± 0.02 eV, reaction energy 1.22 ± 0.02 eV


C[SiH2]C1=CNCC1
* C[SiH2]C1[C]NCC1, barrier 2.75 ± 0.02 eV, reaction energy 1.25 ± 0.02 eV
* C[SiH2]C1=C[NH2+]C[CH-]1, barrier 3.00 ± 0.02 eV, reaction energy 2.29 ± 0.02 eV
* C=[NH+][CH-]C(=C)[SiH2]C, barrier 3.19 ± 0.09 eV, reaction energy 1.87 ± 0.02 eV
* C[SiH2]C1C=CCN1, barrier 3.46 ± 0.09 eV, reaction energy 0.46 ± 0.02 eV
* C/[SiH]=C1\C=NCC1.[H][H], barrier 3.53 ± 0.02 eV, reaction energy 2.09 ± 0.02 eV


OC=C=C=CF
* O=CC#CCF, barrier 2.07 ± 0.02 eV, reaction energy -0.62 ± 0.02 eV
* C#C/C(F)=C/O, barrier 2.73 ± 0.02 eV, reaction energy -0.51 ± 0.02 eV
* C#C/C(O)=C\F, barrier 3.18 ± 0.02 eV, reaction energy -0.33 ± 0.02 eV